Computed reactions and their energies (gas phase, no zero-point energy; products apart; ±0.6 kcal/mol)

From CC12C=CCN1BC2

| product | reaction energy (kcal/mol) |
|---|---|
| CC12C=CC=[N+]1[BH2-]C2 | 15.0 |
| C=[BH-][N+]1=C(C)C=CC1 | 11.5 |
| B1CC2=CC=CN12.C | 8.0 |